Calculated reaction path (electronic energies, gas phase; ±0.6 kcal/mol)

C=C(N)CSC(C)PN → C=C(C)N.CC(=S)PN

22
reactant, positions in Å
C -0.95 -2.79 -0.04
C 0.10 -2.14 0.48
N 1.43 -2.44 0.18
C -0.07 -1.07 1.51
S 0.68 0.51 1.03
C -0.34 0.92 -0.41
C -1.65 1.59 -0.01
P 0.59 1.94 -1.64
N 1.31 3.09 -0.63
H -0.83 -3.57 -0.78
H -1.95 -2.56 0.29
H 1.56 -2.98 -0.66
H 2.02 -1.61 0.18
H -1.13 -0.92 1.73
H 0.44 -1.35 2.44
H -0.55 -0.03 -0.93
H -1.44 2.56 0.46
H -2.28 1.75 -0.88
H -2.20 0.98 0.71
H 1.62 0.98 -1.82
H 2.04 2.80 0.01
H 1.54 3.96 -1.08

22
transition state, 38 kcal/mol above the reactant
C -0.77 -1.75 -0.41
C 0.23 -2.00 0.57
N 1.43 -2.55 0.22
C 0.08 -1.31 1.80
S 0.61 0.63 1.29
C -0.36 0.98 -0.06
C -1.78 1.47 0.18
P 0.42 1.46 -1.63
N 1.13 2.96 -1.24
H -0.64 -2.22 -1.38
H -1.79 -1.78 -0.05
H 1.62 -2.63 -0.76
H 2.23 -2.26 0.76
H -0.93 -1.20 2.16
H 0.80 -1.51 2.58
H -0.60 -0.52 -0.53
H -1.79 2.49 0.55
H -2.36 1.43 -0.74
H -2.28 0.84 0.93
H 1.50 0.56 -1.50
H 1.86 2.99 -0.55
H 1.34 3.55 -2.03

22
product, 15 kcal/mol relative to the reactant
C -1.40 -1.72 -0.40
C -0.30 -2.32 0.43
N 0.93 -2.37 -0.23
C -0.51 -2.81 1.66
S 0.97 0.74 1.89
C 0.44 1.52 0.57
C -0.86 2.25 0.49
P 1.38 1.31 -0.98
N 1.08 2.72 -1.85
H -1.51 -2.27 -1.34
H -2.34 -1.73 0.13
H 1.10 -1.57 -0.82
H 1.71 -2.53 0.39
H -1.50 -2.80 2.09
H 0.30 -3.23 2.24
H -1.16 -0.68 -0.65
H -0.69 3.31 0.27
H -1.47 1.87 -0.33
H -1.40 2.16 1.43
H 2.65 1.54 -0.41
H 1.51 3.59 -1.59
H 1.02 2.62 -2.85

Changing bonds at start, saddle and product (Å; atoms numbered as listed): C4-S5 1.82, 2.07, 3.85; C6-H16 1.10, 1.59, 2.98; C1-H16 2.93, 1.24, 1.09


C/N=C(/C)[B-]1(C)O[OH+]1 → C/N=C(/C)B(C)OO (ring opening)

18
reactant, positions in Å
C 1.46 1.89 0.27
N 1.05 0.82 1.17
C 0.29 -0.10 0.72
C -0.17 -1.15 1.71
B -0.27 -0.23 -0.78
C -1.77 0.04 -1.11
O 0.70 -0.22 -1.86
O 0.31 -1.63 -1.50
H 1.19 2.84 0.73
H 1.04 1.84 -0.74
H 2.55 1.87 0.19
H -1.25 -1.13 1.81
H 0.29 -0.96 2.68
H 0.09 -2.16 1.38
H -1.95 1.12 -1.11
H -2.04 -0.33 -2.10
H -2.45 -0.39 -0.38
H 1.10 -1.91 -1.02

18
transition state, 3 kcal/mol above the reactant
C 1.45 1.93 0.29
N 1.02 0.92 1.24
C 0.27 -0.02 0.81
C -0.20 -1.05 1.81
B -0.24 -0.16 -0.69
C -1.74 -0.03 -1.08
O 0.75 -0.32 -1.70
O 0.32 -1.73 -1.90
H 1.15 2.91 0.66
H 1.06 1.81 -0.73
H 2.54 1.93 0.24
H -1.28 -1.02 1.91
H 0.26 -0.86 2.77
H 0.06 -2.06 1.48
H -1.97 1.04 -1.07
H -1.96 -0.41 -2.07
H -2.42 -0.49 -0.35
H 1.11 -2.17 -1.57

18
product, -14 kcal/mol relative to the reactant
C 1.29 1.96 0.17
N 0.92 1.06 1.25
C 0.27 -0.00 0.97
C -0.10 -0.92 2.10
B -0.22 -0.41 -0.49
C -1.66 -0.10 -1.01
O 0.74 -1.09 -1.17
O 0.30 -1.50 -2.50
H 0.92 2.95 0.41
H 0.91 1.67 -0.82
H 2.38 2.01 0.12
H -1.19 -1.00 2.18
H 0.30 -0.54 3.03
H 0.28 -1.93 1.92
H -1.82 0.98 -1.02
H -1.86 -0.50 -2.00
H -2.39 -0.51 -0.31
H 1.12 -1.90 -2.80

Bond lengths, start to saddle to product (Å; atoms in order): B5-O8 1.67, 2.06, 2.35